Loss of ethanol, calculated (gas phase, no zero-point energy; products apart; closed-shell steps only)

reaction energy, barrier in kJ/mol
OCC[BH-]1C[SH+]1 | B1CS1.CCO | 43 ± 2 | 150 ± 2
CC=C=C(O)OCC | CC=C=C=O.CCO | 50 ± 1 | 191 ± 1
CCOC(C)(/C=N\C)OC | C=C(/C=N\C)OC.CCO | 81 ± 3 | 312 ± 3
CCOC(C)(/C=N\C)OC | C=N/C=C(\C)OC.CCO | 57 ± 3 | 317 ± 3